Loss of methanethiol, calculated barrier and reaction energy (electronic energies, gas phase; products apart; closed-shell steps only)

barrier, reaction energy in kcal/mol
CSC(C)(O)N1CCC1=O → CC(=O)N1CCC1=O.CS: 37.8 ± 0.7, +1.0 ± 0.7
CSC(C)(O)N1CCC1=O → C=C(O)N1CCC1=O.CS: 47.6 ± 0.7, +19.7 ± 0.7
CSCCN=S → C=CN=S.CS: 51.8 ± 2.0, +18.1 ± 2.0
COC(S)(Cl)CN → CS.NCC(=O)Cl: 68.9 ± 0.5, -3.3 ± 0.5
C/C=C(\C)CCSSC → C/C=C(\C)CC=S.CS: 71.5 ± 0.6, +27.9 ± 0.6
CSC(CN)CCO → CS.NC/C=C\CO: 75.7 ± 0.6, +25.6 ± 0.6